Isomers, calculated energies in eV (gas phase, electronic energies; best shapes found; from a machine-learned potential)

NC[C@@]1(Br)CC[C@H](F)O1 < O[C@@]1(Br)CN[C@H](CF)C1 < NCC(O)(Br)C/C=C\F
0.00, 0.37 ± 0.03, 0.63 ± 0.03

C=C/C=C\C(=O)Cl < CC=C=CC(=O)Cl < CC#C/C=C(\O)Cl < CC=C=C=C(O)Cl < O/C(Cl)=C\C1=CC1
0.00, 0.52 ± 0.02, 1.10 ± 0.02, 1.82 ± 0.02, 2.03 ± 0.02

C=C(N)/C(C)=N/C=N/C < C/N=C/N1CC(N)=C1C < C=C=C(N)C/N=C/NC < C/N=C/N(C)C(C)=C=N
0.00, 0.83 ± 0.03, 0.87 ± 0.03, 0.92 ± 0.03

CC1CCCC1=O < CC1=C(O)CCC1 < CCCC(C)=C=O
0.00, 0.45 ± 0.01, 1.00 ± 0.01

CC(=C\C#N)/N=C/F < CC(=C=C=N)/N=C/F < CC1=C(C#N)N1CF < CC1=NC(F)NC#C1
0.00, 1.70 ± 0.02, 2.62 ± 0.02, 2.78 ± 0.02

CC(=O)C(C)(C)OC=O < C=C(O)C(C)(C)OC=O < C=C1OC(O)OC1(C)C < C=C(OC=O)C(C)(C)O < C=C(C)C(=C)OC(O)O
0.00, 0.48 ± 0.02, 0.55 ± 0.02, 0.64 ± 0.02, 1.09 ± 0.02